Computed reactant, transition state and product (electronic energies, gas phase; from a machine-learned potential, ±3 kJ/mol)

CO/C=C(\N=C(\C)F)C(C)=N → CC#N.CO/C=C\N=C(\C)F

Reactant (Å):
C 1.12 -0.00 -3.15
O 1.08 -0.15 -1.74
C 0.37 0.80 -1.10
C 0.05 0.71 0.20
N 0.46 -0.39 0.99
C 0.10 -1.56 0.71
C 0.51 -2.79 1.43
F -0.74 -1.84 -0.31
C -0.68 1.79 0.89
C -1.58 1.36 2.01
N -0.61 3.04 0.60
H 1.76 -0.80 -3.52
H 0.12 -0.10 -3.58
H 1.55 0.96 -3.42
H 0.07 1.67 -1.69
H 1.16 -2.52 2.26
H 1.03 -3.45 0.74
H -0.37 -3.31 1.80
H -0.99 0.91 2.81
H -2.29 0.60 1.66
H -2.13 2.22 2.39
H 0.09 3.19 -0.13

Transition state (Å), 389 kJ/mol above it:
C 1.14 0.16 -3.28
O 1.02 -0.15 -1.90
C 0.32 0.75 -1.19
C 0.22 0.71 0.15
N 0.84 -0.25 0.95
C 0.39 -1.42 1.02
C 0.95 -2.53 1.84
F -0.70 -1.81 0.32
C -1.08 1.95 0.84
C -2.11 1.13 1.53
N -0.72 3.09 0.61
H 1.74 -0.63 -3.72
H 0.16 0.18 -3.76
H 1.64 1.12 -3.42
H -0.14 1.56 -1.74
H 1.77 -2.16 2.43
H 1.30 -3.32 1.18
H 0.18 -2.95 2.48
H -1.64 0.54 2.31
H -2.60 0.46 0.83
H -2.83 1.82 1.99
H 0.24 2.09 0.35

Product (Å), at 8 kJ/mol:
C 0.51 0.69 -2.48
O 0.47 0.24 -1.13
C 0.73 1.24 -0.24
C 1.27 1.01 0.96
N 1.77 -0.21 1.42
C 1.08 -1.26 1.46
C 1.54 -2.60 1.89
F -0.23 -1.27 1.12
C -2.50 1.59 -0.83
C -2.64 0.40 0.00
N -2.38 2.52 -1.49
H 0.27 -0.16 -3.10
H -0.22 1.49 -2.65
H 1.51 1.05 -2.74
H 0.47 2.24 -0.55
H 2.57 -2.54 2.21
H 1.45 -3.30 1.06
H 0.91 -2.96 2.70
H -2.14 0.56 0.95
H -2.15 -0.44 -0.49
H -3.69 0.17 0.17
H 1.46 1.86 1.60

Bond lengths, start to saddle to product (Å; atoms in order): C4-C9 1.48, 1.92, 4.22; N11-H22 1.02, 1.42, 4.98; C4-H22 2.50, 1.39, 1.08


COCC(=O)CC(=O)CC#N → COCC(=O)C/C(O)=C\C#N

Reactant (Å):
O 1.01 0.81 -1.12
C 0.57 -0.10 -0.46
C -0.35 -1.14 -1.08
C -1.09 -0.60 -2.28
O -1.09 -1.15 -3.35
C 0.85 -0.28 1.01
O 1.85 0.59 1.42
C 2.03 0.53 2.82
C -1.84 0.72 -2.11
C -2.27 0.95 -0.73
N -2.56 1.07 0.38
H 0.25 -2.00 -1.40
H -1.07 -1.49 -0.34
H -0.10 -0.10 1.53
H 1.11 -1.33 1.18
H 1.12 0.83 3.35
H 2.31 -0.48 3.14
H 2.84 1.22 3.07
H -2.69 0.73 -2.78
H -1.16 1.52 -2.40

Transition state (Å), 189 kJ/mol above it:
O 0.99 0.60 -1.17
C 0.44 -0.31 -0.49
C -0.52 -1.23 -1.12
C -1.29 -0.50 -2.27
O -1.06 -0.89 -3.43
C 0.83 -0.43 0.93
O 1.75 0.53 1.29
C 1.68 0.85 2.68
C -2.08 0.57 -1.85
C -2.05 0.89 -0.48
N -1.89 1.08 0.66
H 0.06 -2.02 -1.60
H -1.16 -1.68 -0.36
H -0.12 -0.35 1.48
H 1.20 -1.46 1.08
H 0.68 1.19 2.94
H 1.95 -0.02 3.29
H 2.40 1.64 2.85
H -2.66 1.15 -2.55
H 0.56 0.66 -2.05

Product (Å), at 9 kJ/mol:
O 1.36 0.20 -1.49
C 0.69 -0.17 -0.55
C -0.61 -0.92 -0.75
C -1.49 -0.24 -1.77
O -0.91 0.13 -2.92
C 1.09 0.08 0.88
O 2.32 0.71 0.96
C 2.66 1.01 2.30
C -2.80 -0.02 -1.59
C -3.46 -0.43 -0.40
N -3.98 -0.76 0.58
H -0.34 -1.91 -1.13
H -1.15 -1.05 0.19
H 0.28 0.68 1.34
H 1.08 -0.89 1.41
H 1.94 1.69 2.75
H 2.72 0.10 2.90
H 3.64 1.49 2.27
H -3.38 0.46 -2.36
H 0.05 0.14 -2.79

Changing bonds at start, saddle and product (Å; atoms numbered as listed): C9-H20 1.09, 2.65, 3.10; O5-H20 2.84, 2.62, 0.97


CN1[C@@H]2CON[C@H]1C2 → CNC1CC=NOC1

Reactant (Å):
C -1.62 1.33 0.21
N -0.91 0.06 0.15
C 0.17 0.04 -0.89
C 0.51 -1.43 -1.07
O 1.15 -1.93 0.10
N 0.59 -1.42 1.32
C 0.21 -0.03 1.14
C 1.17 0.63 0.13
H -0.97 2.21 0.18
H -2.21 1.36 1.12
H -2.31 1.39 -0.64
H -0.05 0.55 -1.82
H 1.24 -1.58 -1.87
H -0.40 -1.99 -1.29
H -0.27 -1.94 1.45
H 0.02 0.42 2.11
H 1.12 1.71 0.18
H 2.20 0.28 0.12

Transition state (Å), 208 kJ/mol above it:
C -1.79 1.12 0.23
N -0.81 0.05 0.28
C 0.25 0.02 -0.81
C 0.63 -1.44 -1.00
O 1.24 -1.90 0.18
N 0.50 -1.42 1.36
C 0.45 0.01 1.25
C 1.28 0.65 0.14
H -1.31 2.08 0.07
H -2.34 1.14 1.16
H -2.49 0.94 -0.59
H -0.05 0.53 -1.72
H 1.37 -1.55 -1.80
H -0.26 -2.02 -1.24
H -0.83 -1.09 0.72
H 0.28 0.50 2.21
H 1.22 1.74 0.16
H 2.30 0.31 0.05

Product (Å), at -82 kJ/mol:
C -1.73 1.40 -0.82
N -1.32 0.13 -0.24
C 0.10 -0.13 -0.42
C 0.34 -1.63 -0.29
O 1.64 -1.93 0.22
N 1.74 -1.53 1.58
C 1.35 -0.32 1.75
C 0.93 0.59 0.64
H -1.24 2.22 -0.30
H -2.81 1.53 -0.69
H -1.50 1.49 -1.89
H 0.44 0.20 -1.41
H 0.29 -2.14 -1.24
H -0.40 -2.05 0.40
H -1.86 -0.61 -0.66
H 1.41 0.03 2.78
H 0.39 1.44 1.04
H 1.85 0.97 0.19

Bond lengths, start to saddle to product (Å; atoms in order): N2-C7 1.50, 1.58, 3.36; N6-H15 1.02, 1.51, 4.33; N2-H15 2.47, 1.22, 1.01